Isomers, calculated energies in kJ/mol (electronic energies, gas phase; best shapes found; from a machine-learned potential, ±3 kJ/mol)

| isomer | energy |
|---|---|
| N=CC/C=C(\O)C(=S)Cl | 0 |
| O=C1[C@@H](Cl)SN[C@H]2C[C@@H]12 | 9 |
| O=C1[C@@H]2C[C@@H]2NS[C@H]1Cl | 11 |
| N[C@H]1C[C@H]1C(=O)C(=S)Cl | 25 |